[1,4] hydrogen shift: 12 computed examples (electronic energies, gas phase; closed-shell steps only; from a machine-learned potential)

reaction energy, barrier in kcal/mol
C=CPC → C=[PH]=CC: +37.0 ± 0.3, 76.2 ± 0.3
CN/C=C/C(C)(C)F → C=[NH+][CH-]CC(C)(C)F: +28.8 ± 0.6, 79.5 ± 0.6
O=C1C=COC1S → OC1=CC=[O+]C1[S-]: +22.0 ± 0.5, 22.7 ± 0.5
CCC[SiH2]S/C(C)=C/NN → CCC[SiH2]SC(C)/C=[NH+]/[NH-]: +14.7 ± 0.7, 75.9 ± 0.7
C=NC1PCC(=O)C1=O → C=[NH+]C1PC=C([O-])C1=O: +36.3 ± 0.7, 42.0 ± 0.6
C#CSN=C=C(F)NN → C#CS/N=C\C(F)=[NH+]/[NH-]: -0.1 ± 0.7, 33.6 ± 0.6
O=C/C=C/C=[OH+] → OC=C=CC=[OH+]: +13.7 ± 0.3, 29.7 ± 0.2
CPC=O → C=[PH]=CO: +54.8 ± 0.3, 77.8 ± 2.0
CC1C=C1[C]N → CC1CC1=C=N: -39.0 ± 0.4, 44.2 ± 0.5
C#C/C(NO)=C(/C)CN → C#C/C(=[NH+]/[O-])C(C)CN: -4.6 ± 0.6, 37.5 ± 0.7
C=C(Cl)N(N)C(Br)CC(C)C → C/C(Cl)=[N+](\[NH-])C(Br)CC(C)C: +20.4 ± 0.8, 48.6 ± 0.8
CC(=C=C=C[SiH3])N(C)O → C/C(C=C=C[SiH3])=[N+](\C)[O-]: -13.1 ± 0.7, 16.2 ± 0.6